Isomers by computed energy, kJ/mol (gas phase, electronic energies; best shapes found; ±3 kJ/mol)

CC(=O)O[C@H]1C=C[C@H]2C[C@@H]1OB2O < CC(=O)O[C@H]1C=CC=C[C@@H]1B(O)O < CC(=O)O[C@@H]1C=C[C@@H](B(O)O)C=C1
0, 1, 8

CSC1C=CC(S(C)=O)C=C1 < C=C(/C=C\C(C=O)SC)SC < CSC1C2C=C(S(C)=O)CC21 < CSC1C=C[C-]([S+](C)O)C=C1 < [CH2-][S+](O)C1C=CC(SC)C=C1
0, 3, 53, 71, 116